Computed reactions, easiest found (gas phase, electronic energies; products apart; closed-shell steps only)

From C/C(=N/C(C)O)SN=O
1. CC(=N)SN=O.CC=O; ΔE 12.5 ± 0.6 kcal/mol   barrier 45.7 ± 0.6 kcal/mol  (loss of acetaldehyde)
2. C.C/C(=N/C=O)SN=O; ΔE 9.1 ± 0.6 kcal/mol   barrier 88.8 ± 0.6 kcal/mol  (loss of methane)

From CNC1=C(N)CCO1
1. CN=C=C(N)CCO; ΔE 20.2 ± 0.6 kcal/mol   barrier 69.7 ± 0.6 kcal/mol

From C=C=NOCC(C)N
1. CC#N.CC(N)C=O; ΔE -55.4 ± 0.6 kcal/mol   barrier 21.4 ± 0.6 kcal/mol
2. CC(N)COCC#N; ΔE -54.0 ± 0.6 kcal/mol   barrier 25.6 ± 2.1 kcal/mol  ([1,3] shift of a group)
3. C=C1NOCC(C)N1; ΔE -20.6 ± 0.6 kcal/mol   barrier 46.7 ± 0.6 kcal/mol

From CCC(=S)C(Cl)CC
1. CC/C(S)=C(\Cl)CC; ΔE 0.9 ± 0.6 kcal/mol   barrier 52.6 ± 0.6 kcal/mol  ([1,3] hydrogen shift)
2. C=C.CC/C(S)=C/Cl; ΔE 29.1 ± 0.6 kcal/mol   barrier 54.7 ± 0.6 kcal/mol  (loss of ethylene)
3. C/C=C/C(=S)CC.Cl; ΔE 13.2 ± 0.6 kcal/mol   barrier 55.8 ± 0.6 kcal/mol  (loss of hydrogen chloride)
4. C=C[C@H](Cl)[C@@H](S)CC; ΔE 6.0 ± 0.6 kcal/mol   barrier 62.9 ± 0.6 kcal/mol
5. C/C=C(\S)C(Cl)CC; ΔE 1.5 ± 0.6 kcal/mol   barrier 64.0 ± 0.6 kcal/mol  ([1,3] hydrogen shift)
6. CCC(=S)C(C)CCl; ΔE -0.7 ± 0.6 kcal/mol   barrier 73.9 ± 0.6 kcal/mol

From CC1(C(=O)SN)CC1=O
1. C=C(C)C(=O)SN.[C-]#[O+]; ΔE -18.4 ± 0.6 kcal/mol   barrier 23.3 ± 0.6 kcal/mol  (retro-[2+1] cycloaddition)
2. C[C@]12C[C@@]1(O)NSC2=O; ΔE -15.3 ± 0.6 kcal/mol   barrier 28.6 ± 0.7 kcal/mol
3. C/C(C=C=O)=C(/O)SN; ΔE -5.3 ± 0.6 kcal/mol   barrier 29.2 ± 0.6 kcal/mol
4. C=C(C(C)=O)C(=O)SN; ΔE -22.0 ± 0.6 kcal/mol   barrier 49.4 ± 2.1 kcal/mol

From CC(O)NC=S
1. CC(O)/N=C/S; ΔE 14.0 ± 0.4 kcal/mol   barrier 43.0 ± 0.5 kcal/mol  ([1,3] hydrogen shift)
2. CC=O.N=CS; ΔE 27.7 ± 0.4 kcal/mol   barrier 48.0 ± 0.4 kcal/mol  (loss of acetaldehyde)
3. C/C=N/C=S.O; ΔE 28.5 ± 0.4 kcal/mol   barrier 55.1 ± 0.4 kcal/mol  (loss of water)
4. C=CO.N=CS; ΔE 37.0 ± 0.4 kcal/mol   barrier 58.5 ± 0.4 kcal/mol
5. CC=O.NC=S; ΔE 16.6 ± 0.4 kcal/mol   barrier 60.3 ± 0.4 kcal/mol  (loss of acetaldehyde)
6. C[C@H]1N[C@@H](S)O1; ΔE 28.8 ± 0.4 kcal/mol   barrier 64.2 ± 0.4 kcal/mol
7. C=CNC=S.O; ΔE 19.1 ± 0.4 kcal/mol   barrier 70.9 ± 0.4 kcal/mol  (loss of water)
8. C.O=CNC=S; ΔE 7.8 ± 0.4 kcal/mol   barrier 90.5 ± 0.4 kcal/mol  (loss of methane)